[1,3] hydrogen shift, calculated barrier and reaction energy (electronic energies, gas phase; closed-shell steps only; ±0.6 kcal/mol)

(barrier, reaction energy; kcal/mol)
NC(=C=O)C(O)=S | NC(=C=O)C(=O)S | 30.0 | 0.7
CCCC(C=O)(CN)C(N)=S | CCCC(C=O)(CN)C(=N)S | 39.8 | 14.1
CSC1(Cl)NC1=S | C[SH+]C1(Cl)N=C1[S-] | 46.6 | 28.9
C#C/C(N)=N\C1CC1 | C#CC(=N)NC1CC1 | 47.6 | 1.1
CC[C@@H]1C(=S)C[C@H]1N | CCC1=C([S-])CC1[NH3+] | 52.0 | 35.1
C/[NH+]=C(\N)C1[BH2-]S1 | C[NH2+]C(=N)C1[BH2-]S1 | 53.3 | 21.0
C/N=N/B1CCC=N1 | C=NNB1CCC=N1 | 60.9 | -21.7
C=N[C@@H](/N=N/C)[C@@H](CO)OC | C=NN[C@H](N=C)[C@@H](CO)OC | 64.9 | -1.7
CCC[SiH](C)N | CC[CH-][SiH](C)[NH3+] | 69.0 | 57.1
CC(=C=S)C(=O)O | C=C(C=S)C(=O)O | 70.8 | 2.5
C#CC(N)OC(=O)CCCl | C#CC(N)O/C(O)=C\CCl | 77.4 | 25.9
CC1=C(C)N(N)C1 | [CH2-]C1=C(C)C[NH+]1N | 78.5 | 49.2
CCCOC(C)/C(N)=C\N | CCCO[C@@H](C)[C@@H](N)C=N | 91.2 | -0.3